Isomers by computed energy, kJ/mol (gas phase, electronic energies; best shapes found; from a machine-learned potential, ±3 kJ/mol)

| isomer | energy |
|---|---|
| C/C=C(/C)C(=O)C(C)(C)N | 0 |
| C=CC(C)C(=O)C(C)(C)N | 1 |
| C=C/C(C)=C(/O)C(C)(C)N | 29 |
| C=C/C(C)=C(\O)C(C)(C)N | 31 |
| CC1=CCC1(O)C(C)(C)N | 60 |

---

| isomer | energy |
|---|---|
| C/N=N/C(C)N/N=C(\C)N | 0 |
| CN/N=C(C)\N=N\C(C)N | 13 |
| C/N=N/[C@H](C)/N=N/[C@H](C)N | 38 |
| C=NN[C@H](C)/N=N/[C@H](C)N | 39 |
| C[N-]NC(C)=[N+]=NC(C)N | 111 |

---

| isomer | energy |
|---|---|
| C=C(C)C(C)(Cl)SC | 0 |
| C=C(C)C(C)(C)SCl | 3 |
| CC(C)=C(C)CSCl | 4 |

---

| isomer | energy |
|---|---|
| C=N/C=C(/F)CS | 0 |
| C/N=C\C(F)=C\S | 6 |
| C=N/C=C(\F)CS | 9 |
| C=C(F)S/C=N\C | 10 |
| C/N=C\C1(F)CS1 | 17 |
| C/N=C\C(F)=C/S | 23 |
| CN=C=C(F)CS | 69 |
| C=[S+][C-](F)/C=N\C | 159 |

---

| isomer | energy |
|---|---|
| CC(=O)CC(O)COP(=O)(O)O | 0 |
| CC(=O)CC1COP(O)(O)(O)O1 | 35 |
| C[C@]1(O)C[C@H](COP(=O)(O)O)O1 | 54 |
| CC(=O)CC(O)C[OH+]P(=O)([O-])O | 128 |

---

| isomer | energy |
|---|---|
| C/C=C(/C=O)C(C)(C)F | 0 |
| C/C=C(\C=O)C(C)(C)F | 0 |
| CC(C)(F)C1(C=O)CC1 | 19 |
| C=CC(C=O)C(C)(C)F | 23 |
| C=C/C(=C\O)C(C)(C)F | 39 |
| CC(C)(F)C1=CCC1O | 82 |

---

| isomer | energy |
|---|---|
| CC(COC(=O)O)OP(=O)(O)O | 0 |
| O=C(O)CC(CO)OP(=O)(O)O | 15 |
| O=C(O)CC1COP(O)(O)(O)O1 | 50 |
| O=C(O)CC(CO)OP(=O)([O-])[OH2+] | 131 |

---

| isomer | energy |
|---|---|
| C=C1NC(=O)C1N | 0 |
| CC1=C(N)C(=O)N1 | 36 |
| C=C(N)C(N)=C=O | 54 |
| C/C(N)=C1\NC1=O | 124 |

---

| isomer | energy |
|---|---|
| C[C@]1(CF)S[C@@H]1N | 0 |
| CC(S)(C=N)CF | 11 |
| CC([S-])(C=[NH2+])CF | 73 |

---

| isomer | energy |
|---|---|
| CC1(C#CC(=O)F)CC1 | 0 |
| CC1(C(F)=C=C=O)CC1 | 33 |
| CC1(C2=C(F)C2=O)CC1 | 102 |
| CC1=C=C=C(F)OCC1 | 160 |
| C[C@]12C[C@H]1C2=C=C(O)F | 197 |